Calculated reactions (gas phase, electronic energies; products apart; machine-learned potential, ±0.03 eV)

CN/[C:1](=C(\F)[NH2:3])[F:2]>>CN[C:1]C(F)=[NH:3].[FH:2]
broken C1–F2, N3–H4; formed F2–H4
Ea = 1.62 eV, ΔE 1.30 eV

C[NH:1]/C(F)=[C:2](/N)[F:3]>>C/[N:1]=C(\F)[C:2]N.[FH:3]
broken N1–H4, C2–F3; formed F3–H4
Ea = 1.69 eV, ΔE 1.30 eV

CC([O:3][CH:2]1CCC(=O)[NH:1]1)=[O:4]>>CC(=[O:3])[OH:4].O=C1CC[CH:2]=[N:1]1
broken N1–H5, C2–O3; formed O4–H5
Ea = 1.40 eV, ΔE 1.12 eV

CC(=O)OC1C[CH2:2]C(=[O:1])N1>>CC(=O)OC1C[CH:2]=C([OH:1])N1
broken C2–H3; formed O1–H3
Ea = 3.50 eV, ΔE 1.31 eV

CC(=O)O[CH:3]1CC[C:1](=O)[NH:2]1>>CC(=O)O[C:3](CC[CH:1]=O)=[NH:2]
broken C1–N2, C3–H4; formed C1–H4
Ea = 4.12 eV, ΔE 1.26 eV